Calculated reactions, lowest barriers found (gas phase, electronic energies; reactants and products apart; closed-shell steps only; machine-learned potential)

# C=C(S)C(C)[Si-]=[NH2+]
1. C[C@H]1[C@@]2(S)C[Si@@]12N; barrier 11 ± 2 kJ/mol; ΔE = +8 ± 2 kJ/mol
2. C=C=CC.[NH2+]=[Si-]S; barrier 141 ± 2 kJ/mol; ΔE = +35 ± 2 kJ/mol
3. C=C(S)/C(C)=[SiH]\N; barrier 185 ± 2 kJ/mol; ΔE = +35 ± 2 kJ/mol
4. C/C=C(\C)S[Si-]=[NH2+]; barrier 216 ± 2 kJ/mol; ΔE = -109 ± 2 kJ/mol
5. C=C(S)CC.[NH+]#[Si-]; barrier 262 ± 2 kJ/mol; ΔE = +63 ± 2 kJ/mol


# C=CC(C#CC)C(C)C
1. C=C=C1[C@H](C)[C@@H]1C(C)C; barrier 233 ± 2 kJ/mol; ΔE = +62 ± 2 kJ/mol
2. C=CC.C=CC=C=CC; barrier 244 ± 2 kJ/mol; ΔE = +96 ± 2 kJ/mol
3. CC1=CC(C(C)C)=CC1; barrier 287 ± 2 kJ/mol; ΔE = -148 ± 2 kJ/mol
4. CC(C)[C@H]1[C@]23C[C@]12[C@H]3C; barrier 376 ± 2 kJ/mol; ΔE = +100 ± 2 kJ/mol
5. C#CC.C=C=CC(C)C; barrier 512 ± 2 kJ/mol; ΔE = +151 ± 2 kJ/mol


# C[C@H]1[C@@H](O)[C@@]1(O)C=O
1. CC(C=O)/C(O)=C/O; barrier 198 ± 2 kJ/mol; ΔE = -45 ± 1 kJ/mol
2. C/C(CO)=C(\O)C=O; barrier 212 ± 1 kJ/mol; ΔE = -60 ± 1 kJ/mol
3. C[C@H]1[C@H]2O[C@H](O)[C@@]12O; barrier 238 ± 1 kJ/mol; ΔE = +79 ± 1 kJ/mol


# C=C(Cl)CSC.CC=C=C(C)Br
1. C/C=C/C(C)(Br)C/C(Cl)=C/SC; barrier 156 ± 4 kJ/mol; ΔE = -161 ± 4 kJ/mol


# CC(O)O/C(N)=N/CO[SiH3]
1. CC=O.NC(=O)NCO[SiH3]; barrier 59 ± 3 kJ/mol; ΔE = +23 ± 3 kJ/mol
2. C=NC(=N)OC(C)O.O[SiH3]; barrier 128 ± 3 kJ/mol; ΔE = +90 ± 3 kJ/mol
3. CC(O)O/C(N)=N/C=O.[SiH4]; barrier 284 ± 3 kJ/mol; ΔE = +118 ± 3 kJ/mol


# CC(=O)Cl.CN1CC1S
1. CC(=O)SC1CN1C.Cl; barrier 97 ± 3 kJ/mol; ΔE = -30 ± 3 kJ/mol
2. CN1C[C@H]1S[C@@](C)(O)Cl; barrier 174 ± 3 kJ/mol; ΔE = -29 ± 3 kJ/mol
3. CC(=O)[C@H]1[C@H](S)N1C.Cl; barrier 233 ± 3 kJ/mol; ΔE = -11 ± 3 kJ/mol
4. CC(=O)CN1CC1S.Cl; barrier 237 ± 3 kJ/mol; ΔE = 0 ± 3 kJ/mol


# COC1=CNSC1
1. C=C(/C=[NH+]\[S-])OC; barrier 137 ± 2 kJ/mol; ΔE = +59 ± 2 kJ/mol
2. COC1(C=N)CS1; barrier 175 ± 9 kJ/mol; ΔE = -5 ± 2 kJ/mol
3. C=C(/C=[NH+]/[S-])OC; barrier 206 ± 9 kJ/mol; ΔE = +28 ± 2 kJ/mol


# C=CCN=N.CCC1(C)[BH2-][NH2+]1
1. BNC(=C)C.C.C=CCN=N; barrier 362 ± 3 kJ/mol; ΔE = -34 ± 3 kJ/mol


# C=C(C)N(C)C.C=C=CC(C)S
1. C=C[C@H](CC(=C)N(C)C)[C@H](C)S; barrier 167 ± 4 kJ/mol; ΔE = -134 ± 4 kJ/mol


# CCC(O)(O)[C@H]1N[C@@H]1N
1. CCC(O)(O)C(N)C=N; barrier 188 ± 3 kJ/mol; ΔE = -59 ± 3 kJ/mol
2. CCC(=O)[C@H]1N[C@@H]1N.O; barrier 205 ± 3 kJ/mol; ΔE = +40 ± 3 kJ/mol
3. CCC(O)(O)C(N)[C]N; barrier 234 ± 3 kJ/mol; ΔE = +81 ± 3 kJ/mol
4. CCC(O)(O)C1C=N1.N; barrier 258 ± 3 kJ/mol; ΔE = +115 ± 3 kJ/mol
5. C/C=C(\O)[C@H]1N[C@@H]1N.O; barrier 272 ± 3 kJ/mol; ΔE = +69 ± 3 kJ/mol
6. CC/C(O)=C1\NC1N.O; barrier 331 ± 3 kJ/mol; ΔE = +145 ± 3 kJ/mol
7. CC.N[C@H]1N[C@@H]1C(=O)O; barrier 338 ± 3 kJ/mol; ΔE = -2 ± 3 kJ/mol


# C=C(C)N(O)C(=O)C(Cl)CF
1. CC(C)=[N+](O)/C([O-])=C(\Cl)CF; barrier 190 ± 3 kJ/mol; ΔE = +87 ± 3 kJ/mol
2. C/C(CO)=N/C(=O)C(Cl)CF; barrier 236 ± 9 kJ/mol; ΔE = -131 ± 3 kJ/mol
3. C=C(C)N(O)C(=O)/C=C/F.Cl; barrier 274 ± 3 kJ/mol; ΔE = +70 ± 3 kJ/mol
4. C#CC.O/N=C(/O)C(Cl)CF; barrier 287 ± 3 kJ/mol; ΔE = +172 ± 3 kJ/mol
5. CC(C)=NO.O=C=C(Cl)CF; barrier 302 ± 4 kJ/mol; ΔE = +116 ± 3 kJ/mol
6. C=C1CO[C@H]([C@@H](Cl)CF)N1O; barrier 380 ± 3 kJ/mol; ΔE = +65 ± 3 kJ/mol


# C#C/C(CCO)=C(\C)CC
1. C#CC(=C)C(C)CC.C=O; barrier 206 ± 2 kJ/mol; ΔE = +99 ± 2 kJ/mol
2. C=C=C1CCOC1(C)CC; barrier 303 ± 2 kJ/mol; ΔE = -43 ± 2 kJ/mol